Easiest reactions found, calculated (gas phase, no zero-point energy; reactants and products apart; closed-shell steps only; from a machine-learned potential)

reactant: NNCCC#COP
product: NNCC/C=[C-]/[O+]=P
barrier: 2.02 ± 0.02 eV
reaction energy: +1.14 ± 0.09 eV

---

reactant: CC1ON1/C(Cl)=N/C(=O)O
product: CC1ON=C(Cl)N1C(=O)O
barrier: 1.50 ± 0.03 eV
reaction energy: -1.10 ± 0.03 eV

reactant: CC1ON1/C(Cl)=N/C(=O)O
product: CC1ON1C(=N)Cl.O=C=O
barrier: 1.70 ± 0.03 eV
reaction energy: -0.41 ± 0.03 eV

reactant: CC1ON1/C(Cl)=N/C(=O)O
product: C=CN(O)/C(Cl)=N/C(=O)O
barrier: 2.77 ± 0.03 eV
reaction energy: -0.46 ± 0.03 eV

---

reactant: CC/C(F)=C(\C)N(C)C
product: [CH2-]/C(=C(/F)CC)[NH+](C)C
barrier: 2.79 ± 0.03 eV
reaction energy: +2.34 ± 0.03 eV

reactant: CC/C(F)=C(\C)N(C)C
product: CC=C=C(C)N(C)C.F
barrier: 3.08 ± 0.03 eV
reaction energy: +0.89 ± 0.03 eV

reactant: CC/C(F)=C(\C)N(C)C
product: CC[C@]1(F)C[C@@H]1N(C)C
barrier: 3.54 ± 0.09 eV
reaction energy: +0.22 ± 0.03 eV

---

reactant: NC(=O)C/C(OO)=[O+]\[B-](F)(F)F
product: FB(F)F.N=C(O)CC(=O)OO
barrier: 2.17 ± 0.04 eV
reaction energy: +0.87 ± 0.04 eV

reactant: NC(=O)C/C(OO)=[O+]\[B-](F)(F)F
product: N.[O+]#C/C=C(\OO)O[B-](F)(F)F
barrier: 2.91 ± 0.04 eV
reaction energy: +1.47 ± 0.04 eV

---

reactant: C/C(N)=N/C1(NO)CC1
product: CCC(/N=C(/C)N)=N/O
barrier: 2.39 ± 0.03 eV
reaction energy: -1.24 ± 0.03 eV

reactant: C/C(N)=N/C1(NO)CC1
product: CC/C(=N/C(C)=N)NO
barrier: 2.69 ± 0.03 eV
reaction energy: -0.83 ± 0.03 eV

---

reactant: O=C/N=C/CCl.OC[S+]1[BH2-]C1Cl
product: OCSC(Cl)BO/C=N\CCCl
barrier: 1.28 ± 0.04 eV
reaction energy: -2.20 ± 0.04 eV

reactant: O=C/N=C/CCl.OC[S+]1[BH2-]C1Cl
product: O/C=N\C(CCl)C(O)[S+]1[BH2-]C1Cl
barrier: 1.96 ± 0.04 eV
reaction energy: -0.94 ± 0.04 eV